Lowest calculated barriers found (gas phase, no zero-point energy; reactants and products apart; closed-shell steps only)

{"reactant": "CCC[C@H]1N[C@@H]1[C@](C)(O)S", "reactions_ev": [{"product": "CCC[C@H]1N[C@@H]1C(C)=S.O", "barrier": 1.59, "reaction_energy": 0.35, "error": 0.03, "type": "loss of water"}]}
{"reactant": "C1=NSCC1.FCC#CNS", "reactions_ev": [{"product": "FCC(=C=NS)C1CCSN1", "barrier": 0.75, "reaction_energy": -1.28, "error": 0.03, "type": "addition"}, {"product": "FCC(=C=NS)N1CCCS1", "barrier": 1.52, "reaction_energy": -0.91, "error": 0.03, "type": "addition"}, {"product": "FC/C=C(\\NS)N1C=CCS1", "barrier": 1.54, "reaction_energy": -1.45, "error": 0.03, "type": "addition"}, {"product": "FCC(=C=[NH+]S)CC/C=N\\[S-]", "barrier": 2.75, "reaction_energy": 1.13, "error": 0.09}]}
{"reactant": "C=C(Cl)[S+]1[BH2-]C2OCC2C1", "reactions_ev": [{"product": "C=CCOC1[BH2-][S+]1C(=C)Cl", "barrier": 2.01, "reaction_energy": 0.19, "error": 0.03}, {"product": "C=C(Cl)[S+]1[BH2-]C=CC1.C=O", "barrier": 2.38, "reaction_energy": 0.34, "error": 0.04, "type": "retro-[2+2] cycloaddition"}, {"product": "B1SC[C@H]2CO[C@@H]12.C=CCl", "barrier": 2.4, "reaction_energy": -0.59, "error": 0.03}, {"product": "C=C(Cl)[S+]1[BH-]=CC(CO)C1", "barrier": 2.5, "reaction_energy": -0.37, "error": 0.03}, {"product": "BSC(=C)Cl.C1=COCC1", "barrier": 2.61, "reaction_energy": -0.3, "error": 0.03}]}
{"reactant": "N#COCSC=O", "reactions_ev": [{"product": "N#COCS.[C-]#[O+]", "barrier": 2.5, "reaction_energy": 0.16, "error": 0.02, "type": "loss of carbon monoxide"}, {"product": "N#COCOC=S", "barrier": 2.52, "reaction_energy": 0.39, "error": 0.02, "type": "[1,3] shift of a group"}, {"product": "C=O.N#CSC=O", "barrier": 2.8, "reaction_energy": 0.38, "error": 0.02, "type": "loss of formaldehyde"}, {"product": "N#COC=S.[C-]#[O+].[H][H]", "barrier": 2.91, "reaction_energy": 1.5, "error": 0.02}, {"product": "C#N.O=CSC=O", "barrier": 3.5, "reaction_energy": -0.08, "error": 0.09, "type": "loss of hydrogen cyanide"}]}
{"reactant": "C=CC(O)C(=C)C[SiH3]", "reactions_ev": [{"product": "C=C[C@H](O)[C@]1(C)C[SiH2]1", "barrier": 2.53, "reaction_energy": 0.41, "error": 0.02}, {"product": "C#C.C/C(=C/O)C[SiH3]", "barrier": 3.03, "reaction_energy": 1.53, "error": 0.03, "type": "loss of acetylene"}, {"product": "C=C(C[SiH3])[C@H]1O[C@H]1C", "barrier": 3.16, "reaction_energy": 0.28, "error": 0.02}, {"product": "C=C=CC(=C)C[SiH3].O", "barrier": 3.45, "reaction_energy": 0.82, "error": 0.03, "type": "loss of water"}, {"product": "C=C[C@]1(O)C[C@H]1C[SiH3]", "barrier": 4.19, "reaction_energy": 0.26, "error": 0.09}]}
{"reactant": "C[C@H]1N(S)CC(N)=C[Si@@H]1C", "reactions_ev": [{"product": "C[C@H]1N(S)CC(=N)C[Si@@H]1C", "barrier": 2.81, "reaction_energy": 0.1, "error": 0.03, "type": "[1,3] hydrogen shift"}, {"product": "CC1[NH+](S)CC(N)=C[Si-]1C", "barrier": 2.98, "reaction_energy": 2.75, "error": 0.03, "type": "hydrogen shift"}]}
{"reactant": "CN1COCC1N", "reactions_ev": [{"product": "CNCOCC=N", "barrier": 2.42, "reaction_energy": 0.47, "error": 0.02}, {"product": "CN1CO[CH-]C1[NH3+]", "barrier": 3.13, "reaction_energy": 3.09, "error": 0.02, "type": "[1,3] hydrogen shift"}, {"product": "C[NH+]1CO[CH-]C1N", "barrier": 3.44, "reaction_energy": 2.85, "error": 0.02, "type": "hydrogen shift"}, {"product": "COCN(C)C=N", "barrier": 3.76, "reaction_energy": 0.09, "error": 0.02}, {"product": "C=C(N)N(C)CO", "barrier": 3.81, "reaction_energy": -0.05, "error": 0.02}, {"product": "CC(N)N(C)C=O", "barrier": 3.89, "reaction_energy": -0.94, "error": 0.09}, {"product": "C=NC(N)COC", "barrier": 4.1, "reaction_energy": 0.52, "error": 0.02}]}
{"reactant": "NN1[C@H]2N[C@]21P", "reactions_ev": [{"product": "N[N-]C1[NH+]=C1P", "barrier": 0.46, "reaction_energy": -0.11, "error": 0.09, "type": "ring opening"}, {"product": "N[N-]C1(P)C=[NH+]1", "barrier": 0.6, "reaction_energy": 0.39, "error": 0.09, "type": "ring opening"}]}